Calculated reactions, lowest barriers found (gas phase, no zero-point energy; products apart; closed-shell steps only)

product, barrier, reaction energy (kcal/mol)

CC(C)(C)C(CO)CO
C=C(CO)C(C)(C)C.O	71 ± 1	11 ± 1
C=O.CC(C)(C)CCO	94 ± 1	19 ± 1
CC(C)(C)CC=O.CO	99 ± 1	13 ± 1
CC1(C)CCC1CO.O	102 ± 2	13 ± 1